Calculated relative energies of isomers, kJ/mol (gas phase, no zero-point energy; best shapes found; machine-learned potential)

C[C@H]([C@H](C)N)[C@H](N)CO ≈ CC[C@@](C)(N)[C@H](N)CO < CCC(C)([NH3+])[C-](N)CO
0, 0, 260 ± 3

---

C=C1CC(=O)C(CO)S1 < OC/C=C(\O)CC=C=S < C#CSC(CO)C(=C)O
0, 122 ± 3, 194 ± 3

---

CC(C)N(S)C(N)=S < CC(C)/N=C(\N)SS < CC(C)N(S)C(=N)S < CC(C)N1SC1(N)S < CC(C)[N+](=S)C(N)[S-]
0, 1 ± 2, 66 ± 2, 95 ± 2, 173 ± 9

---

C=C1OC(=O)C(C)=C1C < C=C1C(=O)OC(C)=C1C < C#C/C(C)=C(\C)C(=O)O < C=C=C(C)C(=C)C(=O)O < C=C=C(C)C1(C)OC1=O
0, 20 ± 2, 136 ± 2, 143 ± 2, 234 ± 2

---

C/C(N)=C(/Cl)SCl < CC(N)(Cl)C(=S)Cl < C[C@@]1(Cl)S[C@]1(N)Cl < CC(=[NH2+])C([S-])(Cl)Cl
0, 3 ± 2, 31 ± 2, 76 ± 2

---

CC1=C(C(=O)F)C(=C=O)S1 < CC1=C2C(=S)C(=O)OC12F < C=C1C2=C(S)C(=O)OC12F < CC1(F)C2=C1C(=S)C(=O)O2
0, 195 ± 3, 222 ± 3, 247 ± 3